Computed activation energies (gas phase, no zero-point energy; machine-learned potential, ±3 kJ/mol)

CCC1=C=CSN(CN)C1=O

| product | barrier (kJ/mol) |
|---|---|
| C=NSC=C=C(CC)C(N)=O | 150 |
| CCC1=C=CSN=C1OCN | 174 |
| CCC#CC=S.NCN=C=O | 176 |